Computed reactions and their energies (gas phase, no zero-point energy; products apart; closed-shell steps only; from a machine-learned potential, ±0.7 kcal/mol)

{"reactant": "CN(O)C/N=[NH+]/[BH2-]CF", "reactions_kcal_mol": [{"product": "C=NO.C=N[NH2+][BH2-]CF", "reaction_energy": 9}, {"product": "CN(O)CNNBCF", "reaction_energy": -29, "type": "[1,3] hydrogen shift"}, {"product": "B/N=N/CN(C)O.CF", "reaction_energy": 9, "type": "loss of fluoromethane"}]}

* * *

{"reactant": "CC1=NCCC1CCO[SiH3]", "reactions_kcal_mol": [{"product": "C=C1NCCC1CCO[SiH3]", "reaction_energy": 8, "type": "[1,3] hydrogen shift"}]}

* * *

{"reactant": "C[C@@H](F)C1=C=NCS[C@@H]1N", "reactions_kcal_mol": [{"product": "C=S.CC(F)/C(C#N)=C/N", "reaction_energy": -17, "type": "retro-[4+2] cycloaddition"}, {"product": "C=NC#CC(C)F.NC=S", "reaction_energy": 15, "type": "retro-[4+2] cycloaddition"}]}